Easiest reactions found, calculated (gas phase, no zero-point energy; products apart; closed-shell steps only; ±2 kJ/mol)

C#C/C(=C\O)CP
1. C=C=C(C=O)CP; ΔE = -37 kJ/mol   activation energy 158 kJ/mol  ([1,5] hydrogen shift)


C=C1CSNC1F
1. C=C1C=NSC1.F; ΔE = -2 kJ/mol   activation energy 165 kJ/mol  (loss of hydrogen fluoride)
2. FCC1=CNSC1; ΔE = 6 kJ/mol   activation energy 208 kJ/mol  ([1,3] shift of a group)
3. F[C@@]12CSN[C@@H]1C2; ΔE = 53 kJ/mol   activation energy 213 kJ/mol
4. C[C@@]12CSN1[C@H]2F; ΔE = 107 kJ/mol   activation energy 354 kJ/mol
5. C=CCS/N=C\F; ΔE = 32 kJ/mol   activation energy 425 kJ/mol


C[C@@]1(CO)N[C@@H]1SS
1. CC1(CO)C=N1.SS; ΔE = 134 kJ/mol   activation energy 281 kJ/mol